Calculated start, saddle point and product (gas phase, electronic energies; machine-learned potential, ±0.6 kcal/mol)

CC#C[SiH2]OCB(O)O → CC#C[SiH2]OB(O)CO

Start (Å)
C -1.33 0.70 -0.07
O -1.11 -0.33 0.91
Si -0.32 -1.70 0.50
B -2.44 1.68 0.47
O -2.81 2.74 -0.29
O -3.02 1.45 1.67
C 1.37 -1.36 -0.08
C 2.48 -1.14 -0.50
C 3.83 -0.87 -1.01
H -1.64 0.25 -1.03
H -0.39 1.23 -0.27
H -0.28 -2.52 1.72
H -1.04 -2.39 -0.58
H -3.49 3.27 0.15
H -2.63 0.65 2.06
H 4.24 -1.77 -1.47
H 4.49 -0.57 -0.20
H 3.80 -0.08 -1.76

Saddle point (Å), 47.5 kcal/mol above the start
C -1.00 1.85 -0.48
O -0.15 1.11 0.54
Si -0.54 -0.64 0.46
B -2.47 1.51 0.10
O -3.56 2.09 -0.49
O -2.40 0.67 1.12
C 1.12 -1.26 0.03
C 2.23 -1.73 -0.13
C 3.56 -2.29 -0.31
H -0.74 1.44 -1.45
H -0.66 2.88 -0.43
H -0.83 -1.18 1.78
H -1.41 -0.94 -0.68
H -4.37 1.81 -0.05
H -0.82 1.22 1.30
H 3.50 -3.36 -0.52
H 4.15 -2.15 0.59
H 4.08 -1.81 -1.14

Product (Å), 3.9 kcal/mol from the start
C -0.34 2.04 0.13
O 0.37 1.52 1.27
Si -1.08 -1.11 1.12
B -1.70 1.28 -0.14
O -2.62 1.89 -0.95
O -1.97 0.06 0.39
C 0.43 -1.47 0.18
C 1.43 -1.73 -0.45
C 2.65 -2.02 -1.20
H 0.32 1.90 -0.72
H -0.49 3.12 0.22
H -0.77 -0.75 2.51
H -1.93 -2.31 1.12
H -3.38 1.33 -1.09
H -0.10 1.79 2.06
H 2.61 -3.03 -1.62
H 3.52 -1.95 -0.56
H 2.76 -1.32 -2.02

Bond lengths, start to saddle to product (Å; atoms in order): O2–Si3 1.64, 1.79, 3.01; O6–H15 0.96, 1.68, 3.05; O2–H15 2.15, 1.01, 0.96; Si3–O6 4.31, 2.36, 1.64